Calculated relative energies of isomers, eV (gas phase, electronic energies; best shapes found; from a machine-learned potential, ±0.02 eV)

| isomer | energy |
|---|---|
| C/C([SiH3])=C(\C)CN | 0.00 |
| C=C(C)C(C)(N)[SiH3] | 0.08 |
| CC1(C)NC1(C)[SiH3] | 0.38 |

---

| isomer | energy |
|---|---|
| C[C@@H]1C[C@H](O)CN1 | 0.00 |
| NCC1CCCO1 | 0.19 |
| C=CCC(O)CN | 0.50 |

---

| isomer | energy |
|---|---|
| [SiH3]C1CBC=CC1 | 0.00 |
| BC1=CCC([SiH3])C1 | 0.48 |
| B[C@H]1C=C[C@H]([SiH3])C1 | 0.73 |
| B[C@@H]1C=CC[C@H]1[SiH3] | 0.76 |
| [SiH3][C@@H]1CC[C@H]2B[C@@H]12 | 1.30 |

---

| isomer | energy |
|---|---|
| N#CCC(Cl)CC(=O)O | 0.00 |
| N#CCC(Cl)C=C(O)O | 1.03 |
| C=C=NC(O)(O)/C=C/Cl | 2.40 |

---

| isomer | energy |
|---|---|
| O=COCc1ccccc1 | 0.00 |
| C=C1C=CC=CC1OC=O | 1.31 |
| C1=C[C@@H]2C3=C[C@H]1O[C@H]2OC3 | 2.87 |

---

| isomer | energy |
|---|---|
| C=C=C(C=O)COC | 0.00 |
| C#C/C(=C\O)COC | 0.28 |
| C=C1OC=C1COC | 0.73 |